Calculated relative energies of isomers, kcal/mol (gas phase, electronic energies; best shapes found; ±0.5 kcal/mol)

| isomer | energy |
|---|---|
| CC(C)(O)C(C)(O)C#[NH+] | 0 |
| CC(C)([OH2+])C(C)(O)C#N | 3 |
| CC(C)(O)C(C)([OH2+])C#N | 8 |

---

| isomer | energy |
|---|---|
| C1C[NH2+]COC1 | 0 |
| C/[NH+]=C\CCO | 3 |
| COCCC=[NH2+] | 8 |
| COC1CC[NH2+]1 | 18 |